Easiest calculated reactions found for FCC1CS1, by partner (gas phase, no zero-point energy; reactants and products apart; closed-shell steps only; ±0.5 kcal/mol)

| partner | products | barrier (kcal/mol) | reaction energy (kcal/mol) |
|---|---|---|---|
| methyl azide | C/N=N/N=S.C=CCF | 39.3 | +37.3 |
| nitrone | CN1CSC(CF)CO1 | 39.4 | -28.1 |
| hydrogen bromide | FCC(S)CBr | 39.7 | -18.1 |
| hydroxyborane | OBC1(CF)CS1.[H][H] | 40.0 | -1.4 |
| methylamine | CNC(CF)CS | 43.6 | -15.7 |
| hydrogen chloride | FCC(Cl)CS | 45.0 | -14.7 |
| hydrogen fluoride | FCC(S)CF | 48.5 | -9.7 |
| formonitrile oxide | C#N.O=S1CC1CF | 49.4 | -32.5 |
| hydrazoic acid | [N-]=[N+]=NCC(S)CF | 49.7 | -15.9 |
| ammonia | NC(CF)CS | 49.9 | -13.2 |
| isoprene | C=CC(C)(C)[S+]1[CH-]C1CF | 50.1 | +37.1 |
| vinyl alcohol | CC=O.FCC1[CH-][SH+]1 | 61.5 | +53.6 |